Isomers by computed energy, eV (gas phase, no zero-point energy; best shapes found)

CC1=C(F)CC(=O)N1  0.00
CC1=NC(=O)CC1F  0.04 ± 0.02
Cc1[nH]c(O)cc1F  0.41 ± 0.02
CC1=C(F)CC(O)=N1  0.46 ± 0.02
CC(=N)/C(F)=C\C=O  1.13 ± 0.02
CC1=[NH+]C([O-])=CC1F  1.30 ± 0.02

C[C+](C)Cl  0.00
CC1C[Cl+]1  0.41 ± 0.01
CC[CH+]Cl  0.62 ± 0.01
C1C[Cl+]C1  0.64 ± 0.01
C[CH+]CCl  0.86 ± 0.01

C[C@@H]1C(=N)OC[C@H]1N  0.00
C=C(N)C(C)C(=N)O  0.11 ± 0.02
C[C@H](C#N)[C@H](N)CO  0.15 ± 0.02
CCC(=N)OCC=N  0.69 ± 0.02
C[C@@H]1C(=N)N[C@@H]1CO  0.79 ± 0.02
C/C=C(/N)OCC=N  1.21 ± 0.02
CC(=C=N)C(N)CO  1.27 ± 0.02

C[C@@]12[C@@H]3[C@@H](C=CCN31)[C@@H]2[SiH3]  0.00
C=C1/C=N\CC/C=C/C1[SiH3]  0.23 ± 0.03
CC1=CNCC=CC1C=[SiH2]  0.34 ± 0.03
C[C@@]12C=NCC=C[C@H]1[C@@H]2[SiH3]  0.47 ± 0.03
C[C@@]12[C]NCC=C[C@H]1[C@@H]2[SiH3]  1.82 ± 0.03